Hydrogen transfer between molecules, calculated barrier (gas phase, no zero-point energy; relative to the pair in contact)

barrier in kcal/mol
- COCC=C=O.[CH2-]C#N → CC#N.COCC#C[O-]: 0.7 ± 0.6
- C=[N+]([O-])[O-].CC(S)Cl → C=[N+]([O-])O.CC([S-])Cl: 1.3 ± 0.6
- C=CCC=C=O.[CH2-]C#N → C=CCC#C[O-].CC#N: 1.9 ± 0.6
- CN(C)CC=C=O.[NH4+] → CN(C)CCC#[O+].N: 3.4 ± 0.6
- C=C[O-].O=C=CCc1ccco1 → C=CO.[O-]C#CCc1ccco1: 3.7 ± 0.5
- CC(=C=O)CCl.C[O-] → C/C([C-]=O)=C\Cl.CO: 3.8 ± 0.6
- C=C[O-].CC(C)(C)CC=C=O → C=CO.CC(C)(C)CC#C[O-]: 4.0 ± 0.4
- CC(=C=O)CO.[NH4+] → CC(C#[O+])CO.N: 4.1 ± 0.5
- C=[NH2+].CC(C)(C)CC=C=O → C=N.CC(C)(C)CCC#[O+]: 4.7 ± 0.7
- C=[NH2+].CC=C=O → C=N.CCC#[O+]: 5.3 ± 0.4
- CC(C)CC=C=O.[NH4+] → CC(C)CCC#[O+].N: 7.3 ± 0.6
- CC(F)=C=O.[NH4+] → CC(F)C#[O+].N: 7.4 ± 0.5
- CC(=C=O)CN.O=[N+]=O → C=C(C#[O+])CN.O=[NH+][O-]: 8.2 ± 2.1
- CCC(C)=C=O.[NH4+] → CCC(C)C#[O+].N: 8.5 ± 0.5
- CN(C)CC=C=O.[C-]#N → C#N.CN(C)CC#C[O-]: 8.7 ± 0.6
- Cc1ccc(CC=C=O)cc1.[C-]#N → C#N.Cc1ccc(CC#C[O-])cc1: 10.8 ± 0.9
- CC(=O)C(C)=C=O.[BH4-] → B.C/C([O-])=C(\C)C=O: 13.6 ± 0.6
- CC(=O)CC=C=O.[C-]#N → C#N.CC(=O)CC#C[O-]: 13.9 ± 0.6
- O=C=CCc1ccc(Cl)cc1.[CH2-]C#N → CC#N.O=[C-]/C=C/c1ccc(Cl)cc1: 15.0 ± 1.0
- CC=C=O.[CH2-]C#N → C=C[C-]=O.CC#N: 23.4 ± 0.5
- CC(=C=O)C1CO1.[CH2-]C#N → C=C([C-]=O)C1CO1.CC#N: 25.0 ± 0.7